Computed reactions, easiest found (electronic energies, gas phase; reactants and products apart)

From C=CC(C)(SCC)C(=C)C

| product | barrier (kJ/mol) | reaction energy (kJ/mol) |
|---|---|---|
| C=C(C)/C(C)=C\C.CC=S | 168 ± 3 | +69 ± 3 |
| CCS[C@]1(C)[C@@H]2CC[C@@]21C | 249 ± 9 | +32 ± 3 |
| C=C1CCCC1(C)SCC | 289 ± 9 | -80 ± 3 |
| C#CC.C/C=C(\C)SCC | 290 ± 3 | +130 ± 3 |
| C#C.CCSC(C)=C(C)C | 300 ± 3 | +146 ± 3 |

From NCCC(=S)S.OC=C1CC1

| product | barrier (kJ/mol) | reaction energy (kJ/mol) |
|---|---|---|
| NCCC(S)(S)C1(C=O)CC1 | 110 ± 3 | -146 ± 3 |

From CN1NCC(=O)/C1=C\O

| product | barrier (kJ/mol) | reaction energy (kJ/mol) |
|---|---|---|
| CN1NCC(O)=C1C=O | 37 ± 3 | +8 ± 3 |